[1,5] hydrogen shift: 9 computed examples (electronic energies, gas phase; closed-shell steps only; ±0.6 kcal/mol)

reaction energy, barrier in kcal/mol
CC(=N)OCc1ccco1 | CC(=N)O/C=C1\C=CCO1 | +17 | 88
CC(Cl)=C=C=O | C=C(Cl)C#CO | +22 | 80
N/C=C1\C=CC(O)CO1 | N=CC1=CCC(O)CO1 | -6 | 73
COCCO[P+](O)(O)OC(C)=O | COCCOP(=O)(O)OC(C)=[OH+] | +6 | 10
O=C=C=C1CNCOC1 | OC#CC1=CNCOC1 | +10 | 78
C=C/N=C\CCCOC | C/C=N\C=C\CCOC | -2 | 39
C/C(=C(O)/C(Cl)=N\F)C(O)F | CC(=C(\O)F)/C(O)=C(/Cl)NF | +4 | 53
CC(C)=C=C(O)/N=C\N | CC(C)=C/C(O)=N\C=N | -21 | 16
C=C=C=C1CCC(S)O1 | CC#CC1=CCC(S)O1 | -10 | 60